Isomers, calculated energies in kcal/mol (electronic energies, gas phase; best shapes found; from a machine-learned potential)

isomer,energy
C=C(C=O)C(C#CF)N=O,0.0
C=C1COON=C1C#CF,34.4 ± 0.7
C=C(C[O-])C(C#CF)=[N+]=O,51.0 ± 2.1

isomer,energy
C/C=N/C(C)=P,0.0
CCNC1=PC1,8.9 ± 0.4
CC/N=C1\CP1,16.2 ± 0.4